Computed reactions and barriers (gas phase, electronic energies; reactants and products apart; closed-shell steps only; from a machine-learned potential)

reactant: C[C:1]1=C[NH:2][O:3][CH:4]([Cl:5])CC1
product: C[C:1](C=[NH:2])(CC[CH:4]=[O:3])[Cl:5]
bonds: broken N2-O3, C4-Cl5; formed C1-Cl5
barrier: 31 ± 1 kcal/mol
reaction energy: -32 ± 1 kcal/mol

reactant: C[C:1]1=C[NH:2][O:3][CH:4](Cl)CC1
product: C[CH:1](C=[NH:2])CC[C:4](Cl)=[O:3]
bonds: broken N2-O3, C4-H5; formed C1-H5
barrier: 33 ± 1 kcal/mol
reaction energy: -42 ± 1 kcal/mol

reactant: C[C:1]1=C[NH:2][O:3]C(Cl)CC1
product: C[C@@:1]1(C=[NH:2])CC[C@@H](Cl)[O:3]1
bonds: broken N2-O3; formed C1-O3
barrier: 36 ± 2 kcal/mol
reaction energy: -38 ± 1 kcal/mol

reactant: CC1=C[NH:1][O:2][CH:3](Cl)CC1
product: CC1=C[NH+:1]([O-:2])[CH:3](Cl)CC1
bonds: broken O2-C3; formed N1-C3
barrier: 61 ± 2 kcal/mol
reaction energy: 15 ± 1 kcal/mol

reactant: CC1=[CH:1][NH:2][O:3][CH:4]([Cl:5])CC1
product: CC(CC[CH:4]=[O:3])=[C:1]=[NH:2].[ClH:5]
bonds: broken C1-H6, N2-O3, N2-H7, C4-Cl5; formed N2-H6, Cl5-H7
barrier: 80 ± 1 kcal/mol
reaction energy: -8 ± 1 kcal/mol


reactant: Cl[CH:1]=[C:2]1N2OOON21.N/N=C/C(=[O:3])[SH:4]
product: N/N=C/C([O:3][CH:1](Cl)[CH:2]1N2OOON21)=[S:4]
bonds: broken S4-H5; formed C1-O3, C2-H5
barrier: 32 ± 1 kcal/mol
reaction energy: -20 ± 1 kcal/mol


reactant: COCO[N+](/C=C\[CH2:2]N)=[O:1]
product: COCON(/C=C\[CH:2]=[NH2+])[OH:1]
bonds: broken C2-H3; formed O1-H3
barrier: 18 ± 1 kcal/mol
reaction energy: -29 ± 1 kcal/mol


reactant: Cl/[CH:2]=C/[NH2:1].PC[C:4](CCl)=[O:3]
product: PC[C@:4](CCl)([C@@H:2](Cl)C=[NH:1])[OH:3]
bonds: broken N1-H5; formed C2-C4, H5-O3
barrier: 16 ± 1 kcal/mol
reaction energy: -16 ± 1 kcal/mol

reactant: Cl/[CH:2]=C/[NH2:1].PC[C:4](CCl)=[O:3]
product: PC[C@@:4](CCl)([C@@H:2](Cl)C=[NH:1])[OH:3]
bonds: broken N1-H5; formed C2-C4, H5-O3
barrier: 18 ± 1 kcal/mol
reaction energy: -15 ± 1 kcal/mol


reactant: CC1=[C:4]2C[CH:5]12.C[N:1]([OH:2])[Br:3]
product: CC1=[CH:5]C[CH:4]1[Br:3].C[N:1]=[O:2]
bonds: broken N1-Br3, O2-H6, C4-C5; formed Br3-C4, H6-C4
barrier: -5 ± 1 kcal/mol
reaction energy: -64 ± 1 kcal/mol

reactant: CN(Br)[OH:1].C[C:2]1=[C:3]2CC12
product: CN(Br)[O:1][C@@:2]1(C)[C@H]2C[C@H:3]21
bonds: broken O1-H4; formed O1-C2, H4-C3
barrier: 51 ± 1 kcal/mol
reaction energy: -50 ± 1 kcal/mol


reactant: COc1cc[c:1](C[OH+]CO)c[cH:2]1
product: COC1=[C:2]=C[CH:1](C[OH+]CO)C=C1
bonds: broken C2-H3; formed C1-H3
barrier: 113 ± 1 kcal/mol
reaction energy: 73 ± 1 kcal/mol